Calculated reaction energies (gas phase, no zero-point energy; products apart; closed-shell steps only; ±0.03 eV)

**C#CCC=C=CN(C)C**
* C#CC(C=C=C)N(C)C, ΔE +0.14 eV  ([3,3] sigmatropic shift)
* C=C1CC1C#CN(C)C, ΔE +0.32 eV
**C[Si](C)(C)CC=C=CC(=O)O**
* C=C=CC[Si](C)(C)C.O=C=O, ΔE -0.09 eV  (loss of carbon dioxide)
* C[Si](C)(C)CC=C=C=C(O)O, ΔE +1.56 eV  ([1,3] hydrogen shift)
* C[Si](C)(C)CC=C=C=C=O.O, ΔE +1.89 eV  (loss of water)
* C#C/C=C/[Si](C)(C)C.O=CO, ΔE +1.39 eV  (loss of formic acid)
**FCC=C=CCC(F)(F)F**
* C=C/C(F)=C/CC(F)(F)F, ΔE -0.78 eV  ([1,3] shift of a group)
* C=CC#CCC(F)(F)F.F, ΔE +0.44 eV  (loss of hydrogen fluoride)
* C=C=C=CCC(F)(F)F.F, ΔE +0.82 eV  (loss of hydrogen fluoride)
* F.FCC=C=CC=C(F)F, ΔE +1.23 eV  (loss of hydrogen fluoride)
* C#CC(CF)CC(F)(F)F, ΔE +0.07 eV  ([1,3] shift of a group)